[1,3] hydrogen shift: 15 computed examples (gas phase, no zero-point energy; closed-shell steps only)

(reaction energy; kcal/mol)
- O=NC1(S)OCC1=O → O=[NH+]C1([S-])OCC1=O: +12.6 ± 0.6
- C=C(S)C(C)(C)O → CC(=S)C(C)(C)O: -5.9 ± 0.5
- C[BH-](C)/[NH+]=C/CP(C)C → CB(C)NCCP(C)C: -33.0 ± 0.6
- C=C(O)/C(O)=C\N → C=C(O)C(=O)CN: -9.4 ± 0.5
- CC(C)([SiH3])C(=O)NN → CC(C)([SiH3])/C(O)=N\N: +12.1 ± 0.6
- COCC(C)=C(O)O → COCC(C)C(=O)O: -21.6 ± 0.3
- CC(=S)/C(F)=C1\CO1 → C=C(S)/C(F)=C1\CO1: +6.2 ± 0.6
- O=C1CSC=CO1 → OC1=CSC=CO1: +22.6 ± 0.5
- CC/C(=C(\C)O)C(C)(C)SO → CCC(C(C)=O)C(C)(C)SO: -13.2 ± 0.8
- CCCCC(Br)(Br)C(=N)CC → C/C=C(\N)C(Br)(Br)CCCC: +2.4 ± 0.8
- C[C@@H]1ON(C)[C@H](C)C1=O → CC1=C(O)C(C)ON1C: +13.1 ± 0.6
- N[C@@]1(S)C[C@@H](/C(Cl)=C\O)CO1 → [NH3+][C@@]1([S-])C[C@@H](/C(Cl)=C\O)CO1: +21.3 ± 0.8
- CC(=C=CN)CC(C)C → C/C(=C\C=N)CC(C)C: -18.1 ± 0.6
- CCC=C=C(C=O)CC → C/C=C/C=C(\C=O)CC: -13.4 ± 0.4
- O=CCSCF → O/C=C/SCF: +7.5 ± 0.4